Loss of ketene, calculated reaction energy and barrier (electronic energies, gas phase; products apart; closed-shell steps only; machine-learned potential)

reaction energy, barrier in kcal/mol
CC(=O)OCC(=O)C(=O)Cc1ccc(C#N)cc1 → C=C=O.N#Cc1ccc(CC(=O)C(=O)CO)cc1: 39 ± 1, 78 ± 1
CSCC(=O)C(=O)C[N+](=O)[O-] → C=C=O.CSCC(=O)ON=O: 12 ± 1, 75 ± 1
CC(=O)NCC(=O)C(=O)COC(C)=O → C=C=O.CC(=O)OCC(=O)C(=O)CN: 44 ± 1, 81 ± 1
CC(=O)NCC(=O)C(=O)CO → C=C=O.NCC(=O)C(=O)CO: 42 ± 1, 79 ± 1
CC(=O)NCC(=O)C(C)=O → C=C=O.CC(=O)C(=O)CN: 42 ± 1, 77 ± 1
CC(=O)C(=O)C[N+](=O)[O-] → C=C=O.CC(=O)ON=O: 10 ± 1, 73 ± 1
CC(=O)C(=O)CBr → C=C=O.CC(=O)Br: 15 ± 1, 65 ± 2
CPC(C)SC(C)=O → C=C=O.CPC(C)S: 34 ± 1, 69 ± 1
C#CCCC(=O)C(=O)COC(C)=O → C#CCCC(=O)C(=O)CO.C=C=O: 39 ± 1, 80 ± 1
CC(=O)CCC(=O)C(C)=O → C=C=O.CCC(=O)C(C)=O: 29 ± 1, 93 ± 1
CC(=O)CC(=O)C(=O)CCCl → C=C(O)C(=O)CCCl.C=C=O: 31 ± 1, 58 ± 1
O=C(COC(F)(F)F)C(=O)CB(O)O → C=C=O.O=C(CB(O)O)OC(F)(F)F: 11 ± 1, 81 ± 1